Computed reactions, easiest found (gas phase, no zero-point energy; products apart; closed-shell steps only)

# COC1OCNCC1=O

| product | barrier (kcal/mol) | reaction energy (kcal/mol) |
|---|---|---|
| C=NCC(=O)C(O)OC | 50 ± 1 | +8 ± 1 |
| CO/C=C(/O)CNC=O | 64 ± 1 | -4 ± 1 |
| CO/C=C(\O)CNC=O | 68 ± 1 | -5 ± 1 |
| CO[C@H]1OCN2C[C@]12O | 72 ± 1 | +15 ± 1 |
| COC1OC[NH2+]C=C1[O-] | 75 ± 1 | +40 ± 1 |
| COC1=C(O)CNCO1 | 85 ± 1 | +8 ± 1 |
| C=NCOC(C=O)OC | 92 ± 1 | +24 ± 1 |

# CCPCC(C)(C)SC

| product | barrier (kcal/mol) | reaction energy (kcal/mol) |
|---|---|---|
| C=C(C)C.CCPSC | 63 ± 1 | +10 ± 1 |
| CCPC=C(C)C.CS | 66 ± 1 | +20 ± 1 |
| C=C.CSC(C)(C)CP | 73 ± 1 | +29 ± 1 |
| C.C=PCC(C)(C)SC | 89 ± 2 | +20 ± 1 |